Hydrogen transfer between molecules: 6 computed examples (gas phase, no zero-point energy; relative to the pair in contact; machine-learned potential)

(barrier; kcal/mol)
C=[N+]([O-])[O-].OCCBr>>C[N+](=O)[O-].OC[CH-]Br  42.6 ± 0.6
C=[N+]([O-])[O-].OCCS>>C=[N+]([O-])O.OCC[S-]  8.1 ± 0.6
C=[N+]([O-])[O-].OCCS>>C[N+](=O)[O-].OCC[S-]  12.2 ± 0.6
C=[N+]([O-])[O-].CC(=O)/C=C/C(F)F>>C/C([O-])=C/C=C(F)F.C=[N+]([O-])O  30.9 ± 0.9
F.[C-]#CCCl>>C#CCCl.[F-]  22.6 ± 0.4
C=[N+]([O-])[O-].CC(=O)/C=C/C(F)F>>C=C([O-])/C=C/C(F)F.C[N+](=O)[O-]  26.3 ± 0.8